Calculated reactions, lowest barriers found (gas phase, electronic energies; products apart)

reaction, barrier, reaction energy (kcal/mol)
C=C([C@H](C)OC)[C@@H]1NS1 -> C=C(/C=[NH+]\[S-])C(C)OC | 34.7 ± 0.6 | -3.4 ± 0.6
C=C([C@H](C)OC)[C@@H]1NS1 -> C/C=C(/C)C1NS1.C=O | 46.7 ± 0.6 | 10.2 ± 0.6
C=C([C@H](C)OC)[C@@H]1NS1 -> C=C(C(=N)S)C(C)OC | 48.3 ± 2.1 | -20.9 ± 0.6
C[S+]([BH2-]C(N)=C(Cl)Cl)C1C=C1 -> C[S+]1[BH2-]C2(N)C3C1C3C2(Cl)Cl | 19.7 ± 0.8 | -30.7 ± 0.8
C[S+]([BH2-]C(N)=C(Cl)Cl)C1C=C1 -> C1=CC1.CSBC(N)=C(Cl)Cl | 24.6 ± 0.8 | -3.6 ± 0.8
C[S+]([BH2-]C(N)=C(Cl)Cl)C1C=C1 -> C1=CC1.C=[S+][BH2-]C(N)=C(Cl)Cl | 43.4 ± 0.8 | 33.8 ± 0.8
C[S+]([BH2-]C(N)=C(Cl)Cl)C1C=C1 -> CS[BH2-]C(=[NH2+])C(Cl)(Cl)C1C=C1 | 47.4 ± 0.8 | -8.0 ± 0.8
Br[C@H]1CC[C@]2(Br)C[C@H]12 -> BrCC1=CC(Br)CC1 | 50.8 ± 2.1 | -9.1 ± 0.6
Br[C@H]1CC[C@]2(Br)C[C@H]12 -> C=C1CC[C@H](Br)[C@@H]1Br | 51.5 ± 2.1 | -4.0 ± 0.6
Br[C@H]1CC[C@]2(Br)C[C@H]12 -> Br.Br[C@]12CC=C[C@H]1C2 | 51.9 ± 0.6 | 22.3 ± 0.6
Br[C@H]1CC[C@]2(Br)C[C@H]12 -> BrC1=CCC(Br)CC1 | 93.6 ± 0.6 | -11.2 ± 0.6
C[C@]12CCC[C@H](C1)[C@]2(C)Cl -> C=C1[C@@H]2CCC[C@@]1(C)C2.Cl | 48.5 ± 0.7 | 22.2 ± 0.7
C[C@]12CCC[C@H](C1)[C@]2(C)Cl -> C=C1CCC[C@H](C)[C@]1(C)Cl | 93.8 ± 0.7 | -7.6 ± 0.7